Calculated reaction energies (electronic energies, gas phase; products apart; closed-shell steps only; ±0.7 kcal/mol)

CCCP(C)OCl
1. C=P(O)(Cl)CCC; ΔE -41.0 kcal/mol

C[C@@]1(CS)CC[C@@H]1F
1. CCC(F)/C(C)=C/S; ΔE -5.2 kcal/mol
2. C=S.C[C@H]1CC[C@@H]1F; ΔE +28.1 kcal/mol
3. C=CC(C)(CF)CS; ΔE +1.5 kcal/mol
4. C=C(F)C(C)(C)CS; ΔE -4.4 kcal/mol

CC(=O)/C(C)=C(/C)CCBr
1. C=C(O)/C(C)=C(/C)CCBr; ΔE +11.8 kcal/mol  ([1,3] hydrogen shift)
2. CC(=O)[C@@]1(C)[C@H](C)[C@H]1CBr; ΔE +2.5 kcal/mol
3. C=C(C)/C(C)=C(/C)OCBr; ΔE +22.3 kcal/mol  ([1,5] shift of a group)

C=C(F)[C@@H](C)[C@@](C)(O)CO
1. C/C=C(\C)F.CC(=O)CO; ΔE +9.7 kcal/mol
2. C[C@H]1[C@@](C)(O)CO[C@]1(C)F; ΔE -19.9 kcal/mol
3. C/C=C(/C)F.C=C(O)CO; ΔE +21.6 kcal/mol
4. C#C[C@@H](C)[C@@](C)(O)CO.F; ΔE +27.0 kcal/mol  (loss of hydrogen fluoride)
5. C=C=C(C)C(C)(O)CO.F; ΔE +25.1 kcal/mol  (loss of hydrogen fluoride)
6. C=C(F)C(C)C(=C)CO.O; ΔE +18.3 kcal/mol  (loss of water)
7. C[C@@H]1[C@H](F)COC[C@]1(C)O; ΔE -11.2 kcal/mol
8. C=C(F)CC.CC(=O)CO; ΔE +10.5 kcal/mol
9. C=C(F)C(C)C(C)=O.CO; ΔE +15.7 kcal/mol  (loss of methanol)

C[C@@]1(Br)C=C[C@@H]2CC[C@@]1(O)O2
1. C[C@@]1(Br)C=C[C@@H](O)CCC1=O; ΔE +6.5 kcal/mol
2. C=C[C@@]1(O)OC=CC[C@@]1(C)Br; ΔE +14.9 kcal/mol
3. C/C(Br)=C\C=C/CCC(=O)O; ΔE -0.1 kcal/mol
4. C[C@@H](Br)/C=C\[C@@H]1CCC(=O)O1; ΔE -3.9 kcal/mol
5. CC[C@H]1C=C[C@@](C)(Br)C(=O)O1; ΔE -3.3 kcal/mol
6. C[C@@]1(Br)C=C[C@@H](O)CC=C1O; ΔE +17.9 kcal/mol

CC1=C(C(=O)F)NCCC1
1. C=C.C=C(C)C(=N)C(=O)F; ΔE +42.7 kcal/mol  (retro-[4+2] cycloaddition)
2. O=C(F)[C@@]12C[C@@H]1CCCN2; ΔE +14.1 kcal/mol
3. C=CCC(C)C(=N)C(=O)F; ΔE +18.0 kcal/mol
4. CC/C=C(/C)C(=N)C(=O)F; ΔE +17.2 kcal/mol
5. C=N/C(C(=O)F)=C(/C)CC; ΔE +21.9 kcal/mol

C=CSC(F)(Cl)C(C)=O
1. C/C(OCC=S)=C(/F)Cl; ΔE +22.4 kcal/mol  ([3,3] sigmatropic shift)
2. C=C1O[C@@H](C)S[C@@]1(F)Cl; ΔE -0.7 kcal/mol
3. C=C1OCCSC1(F)Cl; ΔE +1.5 kcal/mol
4. C=CSC(F)(Cl)C(=C)O; ΔE +11.7 kcal/mol  ([1,3] hydrogen shift)

C=C(N)O/C(C)=C/[SiH2]OC
1. CC#C[SiH2]OC.CC(N)=O; ΔE -3.2 kcal/mol
2. C=C=N.CO[SiH2]CC(C)=O; ΔE +11.6 kcal/mol
3. CO[SiH2]/C=C(\C)OC(C)=N; ΔE -9.7 kcal/mol  ([1,3] hydrogen shift)
4. C=C=N.CO[SiH2]/C=C(\C)O; ΔE +21.3 kcal/mol
5. CO/[SiH]=C/[C@@]1(C)O[C@]1(C)N; ΔE +26.3 kcal/mol
6. C=C(N)O.CC#C[SiH2]OC; ΔE +20.5 kcal/mol

C/C(O)=N\CNC(S)CF
1. C/C(O)=N\C[NH2+]C([S-])CF; ΔE +14.8 kcal/mol  ([1,3] hydrogen shift)
2. C/C(O)=N\CNC=S.CF; ΔE +4.8 kcal/mol  (loss of fluoromethane)

CCC[C@@H](O)[C@H]1C=NC1
1. C=N/C=C\C(O)CCC; ΔE -6.5 kcal/mol  (ring opening)
2. CCC/C=C1\C=NC1.O; ΔE +12.3 kcal/mol  (loss of water)
3. [C-]#[N+]CCC(O)CCC; ΔE -10.0 kcal/mol
4. C1=NCC1.CCCC=O; ΔE +14.7 kcal/mol
5. CCC.O=CC1C=NC1; ΔE +15.4 kcal/mol

C#CC[C@@H](C)[C@@H](O)F
1. C#CCC(C)C=O.F; ΔE +11.9 kcal/mol  (loss of hydrogen fluoride)
2. C=C=C.C=CC(O)F; ΔE +28.1 kcal/mol
3. C=C1C[C@@H](C)[C@H](F)O1; ΔE -26.1 kcal/mol
4. C/C=C(/O)F.C=C=C; ΔE +27.6 kcal/mol
5. C#CCCC.O=CF; ΔE +10.3 kcal/mol

CC1=CCC(C)(N)C(=O)O1
1. C=CC(C)OC(=O)C(C)=N; ΔE +16.6 kcal/mol
2. CC(=O)/C=C\C(C)(N)C=O; ΔE +23.9 kcal/mol
3. C[C@]12CC[C@](C)(N1)C(=O)O2; ΔE -11.7 kcal/mol
4. C=C=CCC(C)(N)C(=O)O; ΔE +25.1 kcal/mol